Computed activation energies (gas phase, no zero-point energy; relative to separate molecules; closed-shell steps only)

reaction, barrier (kcal/mol)
C=CC(N)(O)F.OC12CN1C2 -> C[C@H](OC12CN1C2)[C@@](N)(O)F | 47.5 ± 0.8
C=CC(N)(O)F.OC12CN1C2 -> NC(O)(F)CCOC12CN1C2 | 53.2 ± 0.8
C=CC(=C)C.COCOCC(F)F -> COCOCC(F)(F)CC=C(C)C | 62.0 ± 2.2
C=CC(=C)C.COCOCC(F)F -> C/C=C(/C)CC(F)(F)COCOC | 64.4 ± 2.2
C=CCOCOCc1ccco1 -> C=CC.O=COCc1ccco1 | 46.0 ± 0.5
C=CCOCOCc1ccco1 -> C=C1CC=CO1.C=CCOC=O | 54.9 ± 0.5
C=CCOCOCc1ccco1 -> C=CCOC.O=Cc1ccco1 | 78.6 ± 0.5
C=CCOCOCc1ccco1 -> C=CC=O.COCc1ccco1 | 79.3 ± 0.5
C=CCOCOCc1ccco1 -> C=CCOCO/C=C1\C=CCO1 | 91.8 ± 0.5
CN(C)CC(=O)Br -> CN(C)CBr.[C-]#[O+] | 34.5 ± 0.6
CN(C)CC(=O)Br -> Br.CN(C)C=C=O | 43.8 ± 0.5
CN(C)CC(=O)Br -> CN(CBr)CC=O | 50.8 ± 0.5
CN(C)CC(=O)Br -> CN(C)C(=O)CBr | 60.8 ± 0.6
CN(C)CC(=O)Br -> C=C(O)Br.C=NC | 64.2 ± 0.5
CN(C)CC(=O)Br -> CN(C)/C=C(/O)Br | 77.1 ± 0.5
COC(=O)/C=C/C(C=O)CCO -> COC(=O)/C=C/[C@H]1CCO[C@H]1O | 35.0 ± 0.5
COC(=O)/C=C/C(C=O)CCO -> C=CC(C=O)/C=C/C(=O)OC.O | 71.8 ± 0.5
COC(=O)/C=C/C(C=O)CCO -> COC(=O)/C=C/CCCOC=O | 75.2 ± 0.5
COC(=O)/C=C/C(C=O)CCO -> C=O.COC(=O)C=C=CCCO | 86.6 ± 0.5
COC(=O)/C=C/C(C=O)CCO -> C=O.COC(=O)/C=C/C(C)C=O | 95.7 ± 0.5
C#CCOCOC.C=P(C)(C)C -> COCOCC1=CP(C)(C)(C)C1 | 25.1 ± 0.8
C#CCOCOC.C=P(C)(C)C -> COCOC=C=CP(C)(C)(C)C | 25.8 ± 0.8
C#CCOCOC.C=P(C)(C)C -> C#CCCP(C)(C)(C)OCOC | 55.9 ± 0.8
CC(O)(Cl)C1(CBr)CC1 -> CC(=O)C1(CBr)CC1.Cl | 36.1 ± 0.6
CC(O)(Cl)C1(CBr)CC1 -> C=C(O)C1(CBr)CC1.Cl | 38.3 ± 0.6
CC(O)(Cl)C1(CBr)CC1 -> C=C(Cl)C1(CBr)CC1.O | 76.9 ± 0.6
CC(O)(Cl)C1(CBr)CC1 -> C.O=C(Cl)C1(CBr)CC1 | 88.0 ± 0.6
CC/C=C\C(C=O)C(N)=O -> CC/C=C\C=C\O.N=C=O | 41.2 ± 0.7
CC/C=C\C(C=O)C(N)=O -> CC/C=C\C(C=O)C(=N)O | 48.9 ± 0.7
CC/C=C\C(C=O)C(N)=O -> CC/C=C\C(C=O)=C(\N)O | 55.5 ± 0.7
CC/C=C\C(C=O)C(N)=O -> CCC/C=C/C=O.N=C=O | 56.9 ± 0.7
CC/C=C\C(C=O)C(N)=O -> CC/C=C\[C@H]1C(=N)O[C@@H]1O | 62.6 ± 0.7
CC/C=C\C(C=O)C(N)=O -> C/C=C/C=C\C(N)=O.C=O | 65.8 ± 0.7
CC/C=C\C(C=O)C(N)=O -> CCC1C=C(C(N)=O)CO1 | 76.3 ± 0.7
CC/C=C\C(C=O)C(N)=O -> CC[C@H]1C[C@H](C=O)C(=O)N1 | 77.0 ± 0.7
CC/C=C\C(C=O)C(N)=O -> CC[C@H]1C[C@H](C=O)C(=N)O1 | 82.0 ± 0.7